Lowest calculated barriers found (gas phase, electronic energies; products apart; machine-learned potential, ±2 kJ/mol)

Reactions of COCOC(C)=S
→ COCSC(C)=O: barrier 165 kJ/mol, energy change -37 kJ/mol  ([1,3] shift of a group)
→ C=C(S)OCOC: barrier 262 kJ/mol, energy change +71 kJ/mol  ([1,3] hydrogen shift)
→ CC=S.COC=O: barrier 288 kJ/mol, energy change +20 kJ/mol
→ C=O.CSC(C)=O: barrier 303 kJ/mol, energy change -1 kJ/mol  (loss of formaldehyde)
→ CC1(S)COCO1: barrier 308 kJ/mol, energy change -17 kJ/mol
→ C=C=S.COCO: barrier 327 kJ/mol, energy change +136 kJ/mol
→ C=O.COC(C)=S: barrier 341 kJ/mol, energy change +57 kJ/mol  (loss of formaldehyde)
Reactions of COC(=S)COC(C)=O
→ COC1=COC(C)(O)S1: barrier 197 kJ/mol, energy change +100 kJ/mol
→ C=C1OCC(S)(OC)O1: barrier 233 kJ/mol, energy change +118 kJ/mol
→ C=C(OC)SOC(C)=O: barrier 247 kJ/mol, energy change +112 kJ/mol  ([3,3] sigmatropic shift)
→ CO/C(S)=C\OC(C)=O: barrier 269 kJ/mol, energy change +76 kJ/mol  ([1,3] hydrogen shift)
→ C=C(O)OCC(=S)OC: barrier 317 kJ/mol, energy change +118 kJ/mol  ([1,3] hydrogen shift)
→ COC1(S)COC(=O)C1: barrier 322 kJ/mol, energy change +9 kJ/mol
→ C=O.CC(=O)OCC=S: barrier 332 kJ/mol, energy change +118 kJ/mol  (loss of formaldehyde)